Reactions found by calculation (gas phase, electronic energies; relative to separate molecules; machine-learned potential)

reactant: CC1C[CH2:3][S:4]1.COC1=[C:1]2C[CH:2]12
product: COC1=[CH:2]C[C@:1]12[CH2:3]C[C@H](C)[S:4]2
bonds: broken C1–C2, C3–S4; formed C1–C3, C1–S4
barrier: 145 ± 3 kJ/mol
reaction energy: -380 ± 3 kJ/mol

reactant: CC1C[CH2:3][S:4]1.COC1=[C:1]2C[CH:2]12
product: COC1=[C:1]2C[C@@H:2]1[CH2:3]C[C@H](C)[S:4]2
bonds: broken C1–C2, C3–S4; formed C1–S4, C2–C3
barrier: 214 ± 9 kJ/mol
reaction energy: -279 ± 3 kJ/mol